Calculated reactions, lowest barriers found (gas phase, no zero-point energy; relative to separate molecules; products apart, ions in contact; ±3 kJ/mol)

**N=CCl.ON1CC12CO2**
* N=C[N+]1(O)CC12CO2.[Cl-], activation energy 87 kJ/mol   ΔE = 13 kJ/mol
* N=C[O+]1CC12CN2O.[Cl-], activation energy 159 kJ/mol   ΔE = 156 kJ/mol

---

**C/C=N/C1CC(F)(F)O1**
* CC=[N+]=CCC([O-])(F)F, activation energy 137 kJ/mol   ΔE = 130 kJ/mol
* CC1N=CCC(F)(F)O1, activation energy 138 kJ/mol   ΔE = -73 kJ/mol
* C/C=N/C=O.C=C(F)F, activation energy 292 kJ/mol   ΔE = 96 kJ/mol
* C=CNC1CC(F)(F)O1, activation energy 301 kJ/mol   ΔE = 24 kJ/mol